Loss of formaldehyde, calculated (gas phase, no zero-point energy; products apart, ions in contact; closed-shell steps only; machine-learned potential)

(reaction energy; kcal/mol)
C=CCC(C)=C=NOC | C=CCC(C)C#N.C=O | -47.5 ± 0.6
OCP(N=S)#[N+][S-] | C=O.[S-][N+]#P=NS | 6.9 ± 2.1
OC/N=C1/CC=CCC1 | C=O.N=C1CC=CCC1 | 15.6 ± 0.6
C=CC(N=N)OC | C=C/C=N/N.C=O | 1.9 ± 0.5
COC(C)/C(C)=C(\C)S | C/C=C(\C)C(C)S.C=O | 12.5 ± 0.6
COC/[O+]=C(\C)COC | C=O.COC/C(C)=[O+]\C | 4.4 ± 0.4